Calculated reactions, lowest barriers found (electronic energies, gas phase)

Start: c1ccc(CC2CN2)cc1
1. [CH2-]/[NH+]=C/Cc1ccccc1; Ea = 200 ± 3 kJ/mol, ΔE = 98 ± 3 kJ/mol
2. C=[NH+][CH-]Cc1ccccc1; Ea = 201 ± 3 kJ/mol, ΔE = 87 ± 3 kJ/mol
3. CC(=N)Cc1ccccc1; Ea = 258 ± 9 kJ/mol, ΔE = -89 ± 3 kJ/mol
4. N=CCCc1ccccc1; Ea = 262 ± 9 kJ/mol, ΔE = -67 ± 3 kJ/mol
5. c1ccc(CC2[CH-][NH2+]2)cc1; Ea = 273 ± 3 kJ/mol, ΔE = 215 ± 3 kJ/mol
6. C/N=C/Cc1ccccc1; Ea = 279 ± 3 kJ/mol, ΔE = -49 ± 3 kJ/mol
7. NC/C=C/c1ccccc1; Ea = 280 ± 3 kJ/mol, ΔE = -50 ± 3 kJ/mol
8. C1=CC[C@H]2C(=C1)C[C@@H]1CN12; Ea = 352 ± 3 kJ/mol, ΔE = 96 ± 3 kJ/mol
9. C1=C[C@H]2C(=CC1)C[C@H]1N[C@H]12; Ea = 388 ± 3 kJ/mol, ΔE = 66 ± 3 kJ/mol
10. C1=CC(=CC2CN2)C=CC1; Ea = 411 ± 3 kJ/mol, ΔE = 114 ± 3 kJ/mol
11. C1=CC[C@H]2C(=C1)C[C@H]1CN12; Ea = 417 ± 3 kJ/mol, ΔE = 85 ± 3 kJ/mol
12. C1=CC[C@]2(C=C1)C[C@@H]1CN12; Ea = 440 ± 3 kJ/mol, ΔE = 179 ± 3 kJ/mol
13. C1=CC=CCC=1CC1CN1; Ea = 454 ± 3 kJ/mol, ΔE = 319 ± 3 kJ/mol